Lowest calculated barriers found (electronic energies, gas phase; ±3 kJ/mol)

# C=C(N)/C(C#CP)=C1\CN1
→ N=C1CCC(N)=C1C#CP: barrier 126 kJ/mol; ΔE = -234 kJ/mol  ([1,5] shift of a group)